Computed activation energies (electronic energies, gas phase; relative to separate molecules)

Reactant: BC.O=S(=O)(Cl)CC(F)F
Product: CBO[SH](=O)(Cl)CC(F)F
Barrier: 17 ± 1 kcal/mol

Reactant: BC.O=S(=O)(Cl)CC(F)F
Product: CBOS(=O)CC(F)F.Cl
Barrier: 39 ± 2 kcal/mol

Reactant: BC.O=S(=O)(Cl)CC(F)F
Product: CBOS(=O)Cl.CC(F)F
Barrier: 42 ± 1 kcal/mol

Reactant: BC.O=S(=O)(Cl)CC(F)F
Product: CBO.O=S(Cl)CC(F)F
Barrier: 46 ± 1 kcal/mol

Reactant: BC.O=S(=O)(Cl)CC(F)F
Product: C[BH-]1[O+]=S1(O)(Cl)CC(F)F
Barrier: 60 ± 1 kcal/mol

Reactant: BC.O=S(=O)(Cl)CC(F)F
Product: C[BH-]1OS1(=[OH+])(Cl)CC(F)F
Barrier: 61 ± 1 kcal/mol

Reactant: BC.O=S(=O)(Cl)CC(F)F
Product: C[BH-](Cl)O[S+](O)CC(F)F
Barrier: 65 ± 1 kcal/mol